Calculated relative energies of isomers, kcal/mol (gas phase, no zero-point energy; best shapes found; from a machine-learned potential)

isomer,energy
CC1=C[C@@H](N)C[C@H]1O,0.0
C=CC(C)(O)/C=C/N,16.0 ± 0.6
C[C@@H]1[C@H](C=N)[C@]1(C)O,19.3 ± 0.6

---

isomer,energy
CC/C=C(\C)C(N)(S)SC,0.0
CCC[C@@]1(C)N[C@@]1(S)SC,9.2 ± 0.7
CC/C=C(\C)C([NH3+])([S-])SC,17.2 ± 0.7

---

isomer,energy
CC(C)CCSP(C)C,0.0
CCP(C)SCC(C)C,0.4 ± 0.6
CC(C)CSCP(C)C,11.4 ± 0.6

---

isomer,energy
CC1=C(C)C(Br)N(C)C1,0.0
CC1=CN(C)[C@@H](Br)[C@H]1C,3.7 ± 0.6
CC1=CN(C)CC1(C)Br,4.4 ± 0.6

---

isomer,energy
C=C/C(S)=C\Cl,0.0
S=C=CCCCl,2.0 ± 0.4
SC1=CCC1Cl,6.1 ± 0.4
SC1=CC1CCl,29.6 ± 0.4
S[C]/C=C\CCl,43.0 ± 0.4

---

isomer,energy
CC(=O)/C(=C\C=O)CCl,0.0
CC(=O)OC1C=C1CCl,24.7 ± 0.6
C=C1O[C@@H]2C[C@]2(CCl)O1,25.2 ± 0.6
CC(=O)OC1(CCl)C=C1,25.7 ± 0.6

---

isomer,energy
CC1=C2CSNN2C1C(=N)Cl,0.0
CC1=C2CSNN2/C1=C(/N)Cl,12.3 ± 0.8
CC1=C(C[S+]=N)[N-]/C1=C(/N)Cl,27.6 ± 2.2
C[C-]1C2=CSN[NH+]2/C1=C(/N)Cl,45.1 ± 0.8

---

isomer,energy
O=C(O)C1(F)CC1,0.0
CCC1(F)OC1=O,14.2 ± 0.5
OC1=C(F)CCO1,17.9 ± 0.5
O=C=C(F)CCO,32.5 ± 0.5
OC1(O)[C@@H]2C[C@@]21F,50.2 ± 0.5

---

isomer,energy
CC[C@]1(C)[C@H](O)NNN1O,0.0
CC[C@@](C)(N=O)[C@H](O)NN,1.6 ± 0.7
CCC(C)(N[O-])/C(O)=[NH+]\N,42.0 ± 2.1

---

isomer,energy
CN1N=CCC1C=O,0.0
C=N/C(=C/O)CC=N,3.4 ± 0.6
CN1N=CC/C1=C\O,6.9 ± 0.6
C[N+]1=NCC/C1=C\[O-],10.8 ± 0.6
C[NH+]1[N-]C=C/C1=C\O,36.9 ± 0.6
CN1N[C]C/C1=C\O,46.5 ± 0.6